Easiest reactions found, calculated (electronic energies, gas phase; machine-learned potential)

BN=C1CCCC1=C=O
- B=NC1=C(C=O)CCC1: activation energy 22.1 ± 0.6 kcal/mol   energy change -7.5 ± 0.6 kcal/mol
- O=C1BNC2=C1CCC2: activation energy 57.5 ± 2.1 kcal/mol   energy change -17.4 ± 0.6 kcal/mol
- BNC1=CCCC1=C=O: activation energy 73.7 ± 0.6 kcal/mol   energy change -1.2 ± 0.6 kcal/mol